Calculated reactions, lowest barriers found (gas phase, electronic energies; reactants and products apart; closed-shell steps only; from a machine-learned potential)

reactant: OCC1CCC1.S
product: CCC/C=C\O.S
barrier: 278 ± 2 kJ/mol
reaction energy: -36 ± 2 kJ/mol

reactant: OCC1CCC1.S
product: CC(CO)CCS
barrier: 333 ± 9 kJ/mol
reaction energy: -104 ± 2 kJ/mol